Easiest computed reactions found for CC(=O)N/C=C/C=O, by partner (electronic energies, gas phase; relative to separate molecules; from a machine-learned potential, ±0.7 kcal/mol)

| partner | products | barrier (kcal/mol) | reaction energy (kcal/mol) |
|---|---|---|---|
| ethanol | CCOC(C)(O)N/C=C/C=O | 36.3 | +0.3 |
| hydrogen cyanide | CC(=O)/N=C\C(C=N)C=O | 45.0 | +6.6 |
| hydroxylamine | CC(=O)N/C=C/C(O)ON | 39.5 | -8.6 |
| 1,3-butadiene | CC(=O)N[C@@H]1CC=CC[C@H]1C=O | 22.1 | -36.5 |
| methyl vinyl ether | COC(C)O/C(C)=N\C=C\C=O | 42.1 | -2.0 |
| methanol | COC(O)/C=C/NC(C)=O | 38.4 | -8.3 |
| hydroxyborane | CC(N/C=C/C=O)OBO | 16.3 | -38.2 |
| phosphaethene | CC(=O)NC1C=COPC1 | 11.7 | -41.0 |